Computed reactions and their energies (gas phase, electronic energies; products apart; machine-learned potential, ±0.6 kcal/mol)

Reactions of CN/N=C(C)/C(=C/OC)N=O
* CN/N=C(C)/C(C=O)=N/OC, ΔE = -18.9 kcal/mol  ([1,5] shift of a group)

Reactions of N#CC1=C=NNCS1
* C=N.N#CC(=S)C#N, ΔE = -16.5 kcal/mol  (retro-[4+2] cycloaddition)
* C=S.N#CC#CN=N, ΔE = 41.0 kcal/mol  (retro-[4+2] cycloaddition)

Reactions of NC(=O)CCC(F)(F)F
* N=C(O)CCC(F)(F)F, ΔE = 12.2 kcal/mol  ([1,3] hydrogen shift)
* N/C(O)=C/CC(F)(F)F, ΔE = 22.5 kcal/mol  ([1,3] hydrogen shift)
* F.NC(=O)CC=C(F)F, ΔE = 33.0 kcal/mol  (loss of hydrogen fluoride)
* N.O=C=CCC(F)(F)F, ΔE = 39.6 kcal/mol  (loss of ammonia)
* CCC(F)(F)F.N=C=O, ΔE = 15.2 kcal/mol  (loss of isocyanic acid)

Reactions of O=C=C(F)C1=N[C@@H]2C[C@@H]2O1
* O=C1C(F)=C2O[C@H]3C[C@H]3N12, ΔE = 17.7 kcal/mol  (ring closure (ring of 4))
* C=C/C=N\C(=O)C(F)=C=O, ΔE = -12.5 kcal/mol
* O=C=C(F)C1N=CC=CO1, ΔE = -5.8 kcal/mol
* O=C=C(F)C(=O)NC1C=C1, ΔE = 15.9 kcal/mol

Reactions of CC(C)=C(F)CC(C)O
* C=C(F)C(C)C.CC=O, ΔE = 16.9 kcal/mol  (loss of acetaldehyde)
* CC(C)[C@@]1(F)C[C@H](C)O1, ΔE = -0.9 kcal/mol
* C[C@@H]1C[C@@H](F)C(C)(C)O1, ΔE = -10.3 kcal/mol
* CC(C)=C(C)F.CC=O, ΔE = 14.6 kcal/mol  (loss of acetaldehyde)
* C.CC(C)=C(F)CC=O, ΔE = 14.3 kcal/mol  (loss of methane)

Reactions of CC(C)OC(=C=O)C(C)(C)O
* C=CC.CC(C)(O)C(=O)C=O, ΔE = 0.7 kcal/mol  (loss of propene)
* CC(C)=O.CC(C)OC#CO, ΔE = 42.8 kcal/mol  (loss of acetone)
* CC(C)OC1=C(O)OC1(C)C, ΔE = 8.4 kcal/mol
* C.CC(=O)C(=C=O)OC(C)C, ΔE = 2.0 kcal/mol  (loss of methane)
* CC(O)CC(=C=O)OC(C)C, ΔE = 1.3 kcal/mol